Computed barriers for different R in [R]C(=C)C with nitrone ([3+2] cycloaddition) (electronic energies, gas phase; relative to separate molecules; lowest routes found; ±0.7 kcal/mol)

R = 2-thienyl: C=C(C)c1cccs1.C=[N+](C)[O-] → CN1CCC(C)(c2cccs2)O1

| R | barrier (kcal/mol) | reaction energy (kcal/mol) |
|---|---|---|
| trifluoromethyl | 11 | -33 |
| trimethylsilyl | 11 | -29 |
| chloromethyl | 12 | -35 |
| 4-aminophenyl | 13 | -31 |
| H | 12 | -33 |
| 2-thienyl | 12 | -29 |
| bromo | 15 | -37 |
| cyano | 12 | -30 |